Computed reactions, easiest found (gas phase, electronic energies; products apart; closed-shell steps only; machine-learned potential)

Reactions of CN[C@]12[C@H](CN1C)C2(C)C
- C/N=C1/C(CNC)C1(C)C: energy change -3 ± 1 kcal/mol, barrier 57 ± 1 kcal/mol
- C/N=C1/N(C)CCC1(C)C: energy change -47 ± 1 kcal/mol, barrier 66 ± 1 kcal/mol
- C/N=C1\C(CNC)C1(C)C: energy change -3 ± 1 kcal/mol, barrier 89 ± 1 kcal/mol

---

Reactions of C=C=C1ONPN1F
- C=C=C([O-])N(F)[PH]#[NH+]: energy change 12 ± 2 kcal/mol, barrier 19 ± 1 kcal/mol
- C=C=C1N=[PH](F)NO1: energy change -63 ± 1 kcal/mol, barrier 19 ± 1 kcal/mol
- C=CC(=O)N(F)P=N: energy change -72 ± 1 kcal/mol, barrier 19 ± 1 kcal/mol
- C=C1N2PNOC12F: energy change -47 ± 1 kcal/mol, barrier 26 ± 2 kcal/mol
- C=C(F)C1=NPNO1: energy change -78 ± 1 kcal/mol, barrier 36 ± 2 kcal/mol

---

Reactions of FC1CC=C=NO1
- C=CC#N.O=CF: energy change -70 ± 1 kcal/mol, barrier 1 ± 1 kcal/mol

---

Reactions of C#CC#CCN(C)C(N)O
- C#CC#CCN(C)C=O.N: energy change -5 ± 1 kcal/mol, barrier 39 ± 1 kcal/mol
- C#C/C=C1\CN(C)C(N)O1: energy change -29 ± 1 kcal/mol, barrier 61 ± 1 kcal/mol